Isomers, calculated energies in kcal/mol (gas phase, electronic energies; best shapes found; ±0.6 kcal/mol)

isomer,energy
C=C(CC=S)C(N)C(=O)OC,0.0
C=C1CC(S)OC(OC)=C1N,5.5
CO[C@]12C[C@H](C[C@@H](S)O1)C2=N,20.5
C=C(C)/C(N)=C(/OC)OC=S,22.5
C=C(CC=S)/C(N)=C(\O)OC,22.8

---

isomer,energy
CC(C)CN1CCC(O)=C1F,0.0
CC(C)C/N=C(\F)C1(O)CC1,2.2
CC(C)CN1CC[C@H]2O[C@]21F,2.8

---

isomer,energy
C/C(CO)=C(/F)CN,0.0
C[C@]1([C@@H](F)CN)CO1,7.3
C[C@H](CO)[C@]1(F)CN1,8.5

---

isomer,energy
CPC1=C(C)CC=CO1,0.0
C/P=C1\OC[C@H]2C[C@@]12C,7.3
C=C1CC[C@H]2O[C@@]12PC,10.7
CP=C=C(C)CCC=O,12.4
CP=C=C(C)C/C=C\O,20.7
CPC1=C(C)[CH-]C=C[OH+]1,64.1